Loss of ammonia, calculated barrier and reaction energy (gas phase, no zero-point energy; products apart; closed-shell steps only; machine-learned potential)

(barrier, reaction energy; eV)
- CC(N)/C=C\O → C/C=C/C=O.N: 1.20 ± 0.02, 0.36 ± 0.02
- CSCC(C)C(C)(N)N → CSCC(C)C(C)=N.N: 2.30 ± 0.03, 0.44 ± 0.03
- CC[C@@H](S)[C@](N)(NP)OC → CCC(S)/C(=N\P)OC.N: 2.54 ± 0.03, 0.23 ± 0.03
- C=NC(C)CN(N)C(=S)C=N → C=NC(C)/C=N/C(=S)C=N.N: 3.01 ± 0.09, -0.01 ± 0.03
- C[C@@H]1[C@H](C)CS[C@H]1CN → C=C1SC[C@@H](C)[C@H]1C.N: 3.09 ± 0.03, 0.51 ± 0.03
- C=C1C(=C)C1(C)N → C=C1C(=C)C1=C.N: 3.21 ± 0.02, 0.94 ± 0.02
- CN1C=C(CON)N1 → CN1C=C(C=O)N1.N: 3.21 ± 0.02, -1.55 ± 0.02
- CC(N)(BO)C(C)(C)CO → C=C(BO)C(C)(C)CO.N: 3.26 ± 0.03, 0.55 ± 0.03
- CN[C@@H](O)[C@@H](C)CN → C=C(C)C(O)NC.N: 3.33 ± 0.03, 0.66 ± 0.02
- C[C@@]1(N)ONC[C@@]12CCOC2 → C=C1ONCC12CCOC2.N: 3.34 ± 0.03, 0.88 ± 0.03
- C[C@@](N)(F)[C@]12C[C@H]1C(=O)CO2 → C=C(F)[C@]12C[C@H]1C(=O)CO2.N: 3.67 ± 0.03, 1.13 ± 0.03
- CCN(C)C(=O)/N=C\N(C)N → CCN(C)C(=O)N1[C]N1C.N: 4.37 ± 0.04, 3.09 ± 0.03